Easiest reactions found, calculated (electronic energies, gas phase; reactants and products apart; closed-shell steps only; machine-learned potential)

Reactant: C#C[C@@H]1OC[C@@]1(C)N
Product: C=C=COCC(=C)N
Barrier: 49.3 ± 0.6 kcal/mol
Reaction energy: -2.2 ± 0.6 kcal/mol

Reactant: C#C[C@@H]1OC[C@@]1(C)N
Product: C#CC=O.C=C(C)N
Barrier: 52.2 ± 2.1 kcal/mol
Reaction energy: 4.5 ± 0.6 kcal/mol

Reactant: C#C[C@@H]1OC[C@@]1(C)N
Product: C=C=COCC(C)=N
Barrier: 57.9 ± 0.6 kcal/mol
Reaction energy: -6.3 ± 0.6 kcal/mol

Reactant: C#C[C@@H]1OC[C@@]1(C)N
Product: CC1(N)C=C=COC1
Barrier: 64.6 ± 0.6 kcal/mol
Reaction energy: 5.2 ± 0.6 kcal/mol

Reactant: C#C[C@@H]1OC[C@@]1(C)N
Product: C#CC1OCC1=C.N
Barrier: 78.8 ± 0.6 kcal/mol
Reaction energy: 23.3 ± 0.6 kcal/mol

Reactant: C#C[C@@H]1OC[C@@]1(C)N
Product: C#CCOCC(C)=N
Barrier: 84.9 ± 0.6 kcal/mol
Reaction energy: -3.2 ± 0.6 kcal/mol

---

Reactant: C#COCC=C.CNCCN=O
Product: C#COCCCO/N=C\CNC
Barrier: 30.2 ± 0.8 kcal/mol
Reaction energy: -33.3 ± 0.8 kcal/mol

---

Reactant: C=C(N)C(N)S.CC(C)/N=C/F
Product: CC(C)N[C@@H](F)CC(=N)[C@H](N)S
Barrier: 34.9 ± 0.9 kcal/mol
Reaction energy: -20.1 ± 0.8 kcal/mol

---

Reactant: CC(C)(Cl)C1=CN2CC12
Product: CC(C)(Cl)C1=CCN=C1
Barrier: 26.9 ± 2.1 kcal/mol
Reaction energy: -53.7 ± 0.6 kcal/mol

Reactant: CC(C)(Cl)C1=CN2CC12
Product: CC(C)(Cl)[C@@]12C=N[C@@H]1C2
Barrier: 27.8 ± 0.6 kcal/mol
Reaction energy: -6.5 ± 0.6 kcal/mol

Reactant: CC(C)(Cl)C1=CN2CC12
Product: CC(C)=C1C=NCC1Cl
Barrier: 38.5 ± 0.6 kcal/mol
Reaction energy: -51.5 ± 0.6 kcal/mol

Reactant: CC(C)(Cl)C1=CN2CC12
Product: CC(C)(Cl)C1C=CN=C1
Barrier: 71.8 ± 0.8 kcal/mol
Reaction energy: -50.2 ± 0.6 kcal/mol

Reactant: CC(C)(Cl)C1=CN2CC12
Product: CC(C)(Cl)C1=CC=NC1
Barrier: 72.5 ± 0.7 kcal/mol
Reaction energy: -53.8 ± 0.6 kcal/mol

---

Reactant: CCCC1=NC(N)C1
Product: C=C(CCC)/N=C/N
Barrier: 25.6 ± 0.6 kcal/mol
Reaction energy: -11.5 ± 0.6 kcal/mol

Reactant: CCCC1=NC(N)C1
Product: C=C(CCC)/N=C\N
Barrier: 43.3 ± 0.6 kcal/mol
Reaction energy: -10.1 ± 0.6 kcal/mol

Reactant: CCCC1=NC(N)C1
Product: C=CN.CCCC#N
Barrier: 55.3 ± 0.6 kcal/mol
Reaction energy: -1.1 ± 0.6 kcal/mol

Reactant: CCCC1=NC(N)C1
Product: CCCC(=N)CC=N
Barrier: 68.1 ± 0.6 kcal/mol
Reaction energy: -7.9 ± 0.6 kcal/mol

---

Reactant: CP/C(C)=C(\CBr)NO
Product: C=C(PC)C(=N)CBr.O
Barrier: 45.1 ± 2.1 kcal/mol
Reaction energy: -23.5 ± 0.6 kcal/mol

Reactant: CP/C(C)=C(\CBr)NO
Product: CBr.CPC(C)=C=NO
Barrier: 100.1 ± 0.8 kcal/mol
Reaction energy: 26.2 ± 0.6 kcal/mol